[R]C1=CC(=O)NC1=O with vinyl alcohol (addition): computed barriers against R (gas phase, electronic energies; relative to separate molecules; lowest routes found; machine-learned potential, ±0.9 kcal/mol)

R = fluoromethyl: C=CO.O=C1C=C(CF)C(=O)N1 → O=CCC1(CF)CC(=O)NC1=O

barrier, reaction energy (kcal/mol)
R = aminomethyl, 23.1, -34.2
R = H, 23.6, -35.6
R = dihydroxyboryl, 23.7, -28.3
R = fluoromethyl, 24.8, -35.1
R = 4-pyridyl, 25.1, -28.7
R = 4-aminophenyl, 25.6, -28.1